Calculated reactions (gas phase, electronic energies; relative to separate molecules; closed-shell steps only)

From CO/C(C)=N/CP(C)C
→ CC(=O)N(C)CP(C)C: barrier 56 ± 1 kcal/mol
→ C=NC(C)OC.C=PC: barrier 57 ± 1 kcal/mol
→ C=NC(=C)OC.CPC: barrier 71 ± 1 kcal/mol
From CCC(C)OC#CN
→ C=CCC.NC=C=O: barrier 34 ± 1 kcal/mol
→ C/C=C\C.NC=C=O: barrier 34 ± 1 kcal/mol
→ C[C@H]1CC[C@H]([C]N)O1: barrier 56 ± 1 kcal/mol
→ CCC(C)O[C]C=N: barrier 73 ± 1 kcal/mol
From N#CSNCl.O/C=N\C=C/S
→ N=C(SNCl)N(C=O)/C=C\S: barrier 32 ± 1 kcal/mol
→ N=C(SNCl)C(O)N=C=CS: barrier 49 ± 1 kcal/mol
→ N=C(O/C=N\C=C/S)SNCl: barrier 54 ± 1 kcal/mol
From B/C=C/F
→ B=CCF: barrier 44 ± 1 kcal/mol
→ BF.C#C: barrier 70 ± 1 kcal/mol
From CC/C(C)=N/C(S)=C\CO
→ C=C/C(S)=N\C(C)(O)CC: barrier 38 ± 1 kcal/mol
→ CCC(C)/N=C(S)\C=C/O: barrier 43 ± 1 kcal/mol
→ CC/C(C)=N/C(=S)CCO: barrier 50 ± 1 kcal/mol
→ C=C(CC)N=C=CCO.S: barrier 56 ± 1 kcal/mol
From CSC/N=C/N
→ CSCNC=N: barrier 48 ± 1 kcal/mol
→ C=NCN.C=S: barrier 53 ± 1 kcal/mol
→ NC1CSCN1: barrier 67 ± 1 kcal/mol
From OCO[C@H]1C[C@@H]1Cl
→ C=O.O[C@H]1C[C@@H]1Cl: barrier 50 ± 1 kcal/mol
→ OCO/C=C/CCl: barrier 70 ± 1 kcal/mol
→ C/C(Cl)=C/OCO: barrier 75 ± 1 kcal/mol
From C[C@](O)(F)[C@@]1(C)C=N1
→ CC(=O)C1(C)C=N1.F: barrier 41 ± 1 kcal/mol
→ CC(=O)F.CC1=CN1: barrier 52 ± 1 kcal/mol
→ C=C(O)C1(C)C=N1.F: barrier 54 ± 1 kcal/mol
→ C[C@@]1(F)O[C@H]2N[C@]21C: barrier 54 ± 1 kcal/mol
→ C=C(C=N)C(C)(O)F: barrier 73 ± 2 kcal/mol
From C[C@H](C=N)[C@@]1(CO)O[C@@H]1CF
→ C[C@@H]1[C@H](N)OC[C@@]12O[C@@H]2CF: barrier 45 ± 1 kcal/mol
→ C/C(C=N)=C(/CO)C(O)CF: barrier 61 ± 1 kcal/mol
→ C[C@H](C=N)/C(=C\O)[C@H](O)CF: barrier 64 ± 1 kcal/mol
→ C[C@H](C=N)[C@@H](CO)C(=O)CF: barrier 66 ± 2 kcal/mol
→ C/C(=C/N)[C@@]1(CO)O[C@@H]1CF: barrier 71 ± 1 kcal/mol
→ C[C@H](C=N)[C@@](O)(/C=C\F)CO: barrier 71 ± 1 kcal/mol
→ C=O.C[C@H](C=N)[C@H]1O[C@@H]1CF: barrier 90 ± 1 kcal/mol
→ C#N.CC[C@@]1(CO)O[C@@H]1CF: barrier 104 ± 1 kcal/mol
From C=CP1CC1[SiH2]CC
→ C=C/P=C\C[SiH2]CC: barrier 46 ± 2 kcal/mol
→ C/C=P/C/C=[SiH]\CC: barrier 61 ± 1 kcal/mol
→ C=C([SiH2]CC)/P=C\C: barrier 61 ± 1 kcal/mol
→ C/C=P\C=C\[SiH2]CC: barrier 63 ± 1 kcal/mol
From NSC1C=N1
→ N#CCSN: barrier 38 ± 1 kcal/mol
→ [C-]#[N+]CSN: barrier 43 ± 1 kcal/mol
→ N=C[C]SN: barrier 48 ± 1 kcal/mol
→ N=C[CH-][S+]=N: barrier 49 ± 1 kcal/mol
From CC1(N)CSN(S)CN1
→ CC1(N)C[SH+]N([S-])CN1: barrier 48 ± 1 kcal/mol
→ CC(N)(CS)N/C=N\S: barrier 56 ± 2 kcal/mol
→ C=NC(C)(N)CSNS: barrier 57 ± 2 kcal/mol
→ CC1=NCN(S)SC1.N: barrier 58 ± 1 kcal/mol
→ CC(=N)CSN(S)CN: barrier 63 ± 1 kcal/mol
→ C/C(N)=C/SN(S)CN: barrier 70 ± 1 kcal/mol